Calculated reaction path (gas phase, electronic energies; from a machine-learned potential, ±0.8 kcal/mol)

CNC(C)=C=C(CCl)SC#N → CN/C(C)=C(\C#N)C(=S)CCl ([1,3] shift of a group)

20
reactant, positions in Å
C 1.8 0.8 2.0
N 1.0 1.2 0.9
C 0.7 0.2 -0.1
C 1.9 -0.7 -0.4
C -0.4 0.2 -0.8
C -1.6 -0.1 -1.1
C -2.4 0.5 -2.3
Cl -3.0 -0.8 -3.4
S -2.6 -1.3 -0.2
C -1.7 -1.4 1.2
N -1.0 -1.4 2.1
H 1.4 -0.1 2.6
H 2.8 0.6 1.7
H 1.9 1.7 2.7
H 0.1 1.6 1.2
H 2.1 -1.4 0.4
H 1.6 -1.3 -1.3
H 2.8 -0.2 -0.6
H -3.3 1.0 -1.9
H -1.8 1.2 -2.8

20
transition state, 28.7 kcal/mol above the reactant
C 2.1 0.6 1.9
N 0.8 0.7 1.3
C 0.5 0.1 0.1
C 1.6 -0.6 -0.6
C -0.8 -0.0 -0.2
C -1.8 -0.1 -1.0
C -2.0 0.3 -2.4
Cl -2.3 -1.0 -3.5
S -3.1 -0.9 -0.0
C -1.9 -0.6 1.2
N -1.6 -0.5 2.4
H 2.4 -0.4 2.2
H 2.9 1.0 1.3
H 2.1 1.2 2.9
H -0.0 0.7 1.9
H 2.1 -1.4 -0.0
H 1.2 -1.0 -1.5
H 2.4 0.1 -0.9
H -2.9 1.0 -2.5
H -1.2 0.9 -2.8

20
product, -26.8 kcal/mol relative to the reactant
C 2.4 0.3 1.6
N 1.0 0.2 1.4
C 0.3 0.0 0.3
C 1.1 0.0 -1.0
C -1.1 -0.1 0.4
C -2.1 -0.1 -0.7
C -1.8 -0.2 -2.1
Cl -1.3 -1.8 -2.6
S -3.7 -0.1 -0.3
C -1.6 -0.0 1.7
N -1.8 0.0 2.9
H 2.9 -0.6 1.3
H 2.8 1.1 1.0
H 2.6 0.5 2.6
H 0.4 0.2 2.3
H 2.1 -0.3 -0.7
H 0.7 -0.6 -1.7
H 1.1 1.0 -1.4
H -2.6 0.1 -2.7
H -0.9 0.5 -2.4

Bond lengths, start to saddle to product (Å; atoms in order): S9–C10 1.68, 1.78, 2.91; C5–C10 2.83, 1.84, 1.43